Isomers, calculated energies in kcal/mol (electronic energies, gas phase; best shapes found)

| isomer | energy |
|---|---|
| [C-]#[N+]CC(Cl)Br | 0 |
| C=N/C=C(/Cl)Br | 3 ± 1 |
| ClC1(Br)C=NC1 | 7 ± 1 |
| Cl[C@]12CN1[C@H]2Br | 25 ± 1 |
| Cl[C@H]1N2C[C@@]12Br | 25 ± 1 |
| ClC1=CN(Br)C1 | 29 ± 1 |
| ClN1C=C(Br)C1 | 35 ± 1 |

| isomer | energy |
|---|---|
| C[C@H]1[C@@H](N)NCC(=O)N1C | 0 |
| CN[C@@H](C)[C@@H]1NCC(=O)N1 | 4 ± 1 |
| CC(C=N)N(C)C(=O)CN | 16 ± 1 |
| C=CC(N)NCC(=O)NC | 16 ± 1 |
| C=CC(N)NC/C(O)=N/C | 32 ± 1 |
| C[C@H]1[C@@H](N)N2C[C@@]2(O)N1C | 44 ± 1 |

| isomer | energy |
|---|---|
| CSc1ccc(S)s1 | 0 |
| C=C=C(SC)C(=S)S | 41 ± 1 |
| CSC#CCC(=S)S | 43 ± 1 |
| CSC#CC=C(S)S | 46 ± 1 |
| C[S+]=C=CCC(=S)[S-] | 79 ± 2 |

| isomer | energy |
|---|---|
| NCC(=C=O)P(O)Cl | 0 |
| NCOC#CP(O)Cl | 33 ± 1 |
| NCOC(Cl)=C=PO | 44 ± 1 |

| isomer | energy |
|---|---|
| O=C[BH-]1C=CC=[O+]1 | 0 |
| C1=C[BH-]2OC2[O+]=C1 | 15 ± 1 |
| C1=CC2O[BH-]2C=[O+]1 | 25 ± 1 |
| C1=CC2[BH-]3C(O1)[O+]32 | 37 ± 1 |

| isomer | energy |
|---|---|
| C#C[Si@@H](C)[C@@H]1C[SiH2]CCS1 | 0 |
| C=C1C[Si@H]1[C@@H]1C[SiH2]CCS1 | 21 ± 1 |
| C=C1C[SiH]1/C=C/[SiH2]CCS | 41 ± 1 |
| C=C[SiH2]C[C@H](S)[Si@@H]1CC1=C | 42 ± 1 |